Isomers, calculated energies in kcal/mol (gas phase, no zero-point energy; best shapes found; ±0.6 kcal/mol)

| isomer | energy |
|---|---|
| CNCC(N)NB(S)S | 0 |
| CNC(CN)NB(S)S | 2 |
| CNCC(N)[NH2+]B([S-])S | 15 |
| CNCC([NH3+])N=[B-](S)S | 33 |

| isomer | energy |
|---|---|
| C=CC#CS/C=C(/O)NCC | 0 |
| C=CC#CS/C=C(/[O-])[NH2+]CC | 11 |
| CCN[C@]1(O)CC=C=C2S[C@@H]21 | 27 |

| isomer | energy |
|---|---|
| CCC(C(C)=O)C(C)=O | 0 |
| CC/C(C(C)=O)=C(/C)O | 8 |
| C=C(O)C(CC)C(C)=O | 12 |
| C=C1O[C@](C)(O)[C@@H]1CC | 23 |

| isomer | energy |
|---|---|
| CC1=NCC=C(N)CO1 | 0 |
| C=C(N)C1CN1C(C)=O | 6 |
| C=C1NCC=C(N)CO1 | 9 |
| C[C@H]1OCC(=N)[C@H]2CN12 | 14 |